Loss of hydrogen: 6 computed examples (gas phase, no zero-point energy; products apart; closed-shell steps only)

(barrier, reaction energy; kJ/mol)
O=CCCCO → O=C1CCCO1.[H][H]: 291 ± 1, +17 ± 1
CCC=O → CC=C=O.[H][H]: 340 ± 1, +152 ± 1
CC(C)CC=O → CC(C)C=C=O.[H][H]: 340 ± 1, +148 ± 1
O=CCC(F)(F)F → O=C=CC(F)(F)F.[H][H]: 366 ± 2, +150 ± 2
C=CCN → C=C=CN.[H][H]: 374 ± 8, +187 ± 1
OCN/C=C\F → O/C=N/C=C\F.[H][H]: 417 ± 2, +92 ± 2